Partners for FC(F)CBr: lowest computed barriers found (electronic energies, gas phase; reactants and products apart; closed-shell steps only; from a machine-learned potential)

nitrone: CN(CBr)OCC(F)F, barrier 39 ± 1 kcal/mol, ΔE -15 ± 1 kcal/mol
hydrogen chloride: F.FC(Br)CCl, barrier 52 ± 1 kcal/mol, ΔE 2 ± 1 kcal/mol
hydrogen fluoride: Br.FCC(F)F, barrier 66 ± 1 kcal/mol, ΔE 9 ± 1 kcal/mol
silane: CC(F)F.[SiH3]Br, barrier 70 ± 1 kcal/mol, ΔE -38 ± 1 kcal/mol
methanethiol: CSC(F)CBr.F, barrier 68 ± 1 kcal/mol, ΔE -4 ± 1 kcal/mol
boron trifluoride: F.FB(F)C(Br)C(F)F, barrier 67 ± 1 kcal/mol, ΔE 33 ± 1 kcal/mol
isoprene: C/C=C(/C)CC(F)(F)CBr, barrier 55 ± 2 kcal/mol, ΔE -27 ± 1 kcal/mol
2-methoxybutadiene: CO/C(C)=C/CC(Br)C(F)F, barrier 54 ± 1 kcal/mol, ΔE -23 ± 1 kcal/mol
acetic acid: CC(O)(Br)OCC(F)F, barrier 69 ± 1 kcal/mol, ΔE 10 ± 1 kcal/mol